Calculated reactions, lowest barriers found (gas phase, no zero-point energy; relative to separate molecules; products apart, ions in contact; closed-shell steps only)

From C#CNCCl.COC1=CSC1

| product | reaction energy (kcal/mol) | barrier (kcal/mol) | kind |
|---|---|---|---|
| COC1(C=C=NCCl)CSC1 | -38.8 ± 0.8 | 25.6 ± 0.8 | addition |
| COC1=CSC1/C=C/NCCl | -45.9 ± 0.8 | 36.8 ± 0.8 | addition |

From COCN=[N+]=[N-].[CH2-][S+](C)C

| product | reaction energy (kcal/mol) | barrier (kcal/mol) | kind |
|---|---|---|---|
| COC/N=N/[N-]C[S+](C)C | -23.1 ± 0.7 | 7.3 ± 0.7 | addition |
| C=NCOC.CSC.N#N | -97.1 ± 0.7 | 25.1 ± 0.7 | loss of nitrogen |

From CC1CC(C=O)=CO1

| product | reaction energy (kcal/mol) | barrier (kcal/mol) | kind |
|---|---|---|---|
| C[C@H]1CC2=CO[C@H]2O1 | 43.4 ± 0.3 | 49.6 ± 0.3 | ring closure (ring of 4) |
| C=CC/C(C=O)=C\O | 11.3 ± 0.3 | 56.1 ± 0.3 |  |
| CCC=C(C=O)C=O | 6.9 ± 0.3 | 64.2 ± 0.3 |  |
| C/C=C\C(C=O)C=O | 14.1 ± 0.3 | 65.5 ± 0.3 |  |
| C=CCC(C=O)C=O | 14.3 ± 0.3 | 69.8 ± 0.3 |  |

From C=C=CC(=S)Br

| product | reaction energy (kcal/mol) | barrier (kcal/mol) | kind |
|---|---|---|---|
| C=C(Br)C=C=S | -7.1 ± 0.4 | 32.3 ± 0.4 | [1,3] shift of a group |
| C#C/C=C(\S)Br | 6.0 ± 0.4 | 36.1 ± 0.4 | [1,5] hydrogen shift |
| Br.C=C=C=C=S | 25.8 ± 0.5 | 44.9 ± 0.4 | loss of hydrogen bromide |
| C=C=C=C(S)Br | 16.0 ± 0.4 | 59.7 ± 0.5 | [1,3] hydrogen shift |

From CC/C(=C\F)C(C)OC

| product | reaction energy (kcal/mol) | barrier (kcal/mol) | kind |
|---|---|---|---|
| C/C=C(/CC)CF.C=O | 11.8 ± 0.6 | 52.2 ± 0.7 | loss of formaldehyde |

From NSC(N)=C=O

| product | reaction energy (kcal/mol) | barrier (kcal/mol) | kind |
|---|---|---|---|
| NC(=O)C(N)=S | -52.1 ± 0.4 | 36.1 ± 2.0 | [1,3] shift of a group |
| NC1=C(O)NS1 | 10.3 ± 0.5 | 62.9 ± 0.5 |  |
| N=S.NC=C=O | 45.0 ± 2.0 | 65.2 ± 0.5 |  |

From CNCC(S)(N=C=O)OC=O

| product | reaction energy (kcal/mol) | barrier (kcal/mol) | kind |
|---|---|---|---|
| CN1CC(S)=NC1=O.O=CO | -12.7 ± 0.8 | 16.0 ± 0.8 | loss of formic acid |
| CNCC(=S)N=C=O.O=CO | 4.0 ± 0.8 | 24.3 ± 0.8 | loss of formic acid |
| CNCC(=S)OC=O.N#CO | 37.6 ± 0.8 | 48.0 ± 0.8 |  |

From CN(O)NC(N)OO

| product | reaction energy (kcal/mol) | barrier (kcal/mol) | kind |
|---|---|---|---|
| C/N=N/C(N)OO.O | -14.8 ± 0.6 | 40.6 ± 0.6 | loss of water |
| CN=O.NC(N)OO | 8.9 ± 0.6 | 46.7 ± 0.6 |  |
| C[N+](=N)O.NC=O.[OH-] | 18.3 ± 2.1 | 48.2 ± 2.1 |  |
| CN(O)/N=C/N.OO | 16.9 ± 0.6 | 56.5 ± 0.6 |  |

From CC1(Br)N=CS1

| product | reaction energy (kcal/mol) | barrier (kcal/mol) | kind |
|---|---|---|---|
| C/C(Br)=N\C=S | -3.8 ± 0.4 | 18.1 ± 0.5 | ring opening |
| CC1=NC(Br)S1 | -3.2 ± 0.4 | 52.0 ± 2.1 | [1,3] shift of a group |
| C#N.CC(=S)Br | 4.7 ± 0.4 | 57.0 ± 0.4 | retro-[2+2] cycloaddition |
| [C-]#[N+]C(C)(S)Br | 9.4 ± 0.4 | 61.0 ± 0.4 |  |

From O=C(O)C1CN=NN1

| product | reaction energy (kcal/mol) | barrier (kcal/mol) | kind |
|---|---|---|---|
| CC(=N)C(=O)O.N#N | -48.8 ± 0.6 | 39.1 ± 0.6 | loss of nitrogen |
| O=C([O-])C1C[NH+]=NN1 | 25.1 ± 0.6 | 47.1 ± 0.6 | [1,5] hydrogen shift |
| OC1(O)C2CN=NN21 | 40.0 ± 0.6 | 61.0 ± 0.6 |  |
| [N-]=[N+]=CC(N)C(=O)O | 7.7 ± 0.6 | 65.6 ± 0.6 |  |
| O[C]O.c1c[nH]nn1 | 43.8 ± 0.6 | 69.8 ± 0.6 |  |
| OC(O)=C1CN=NN1 | 27.4 ± 0.6 | 75.8 ± 0.6 | [1,3] hydrogen shift |
| O.O=C=C1CN=NN1 | 47.0 ± 0.6 | 86.1 ± 0.6 | loss of water |

From C=COC1NS1.O=CON1CN1

| product | reaction energy (kcal/mol) | barrier (kcal/mol) | kind |
|---|---|---|---|
| C=COC1SN1C=O.ON1CN1 | 9.0 ± 0.8 | 48.7 ± 0.9 |  |

From C=C(C=O)C(C)(C)CCl

| product | reaction energy (kcal/mol) | barrier (kcal/mol) | kind |
|---|---|---|---|
| CC(C)(CCl)C1=COC1 | 27.4 ± 0.6 | 57.4 ± 0.6 | ring closure (ring of 4) |
| C=C(C)CCl.C=C=CO | 51.1 ± 0.6 | 79.1 ± 0.6 |  |
| C[C@]1(CCl)C[C@]1(C)C=O | 6.6 ± 0.6 | 79.8 ± 2.1 |  |